Calculated reactions and barriers (electronic energies, gas phase; relative to separate molecules; products apart, ions in contact)

CCCC(=[CH2:1])[OH:2].N1=C([C:4]#[N:3])SN1 → CCCC([CH2:1]/[N:3]=[CH:4]/C1=NNS1)=[O:2] (addition): broken O2–H5; formed C1–N3, H5–C4; activation energy 38.9 ± 0.9 kcal/mol, ΔE -17.6 ± 0.8 kcal/mol

CCCC(=[CH2:1])[OH:2].N#C[C:3]1=[N:4]NS1 → CCCC([CH2:1][N:4]1NS[CH:3]1C#N)=[O:2] (addition): broken O2–H5; formed C1–N4, H5–C3; activation energy 43.0 ± 0.8 kcal/mol, ΔE -11.7 ± 0.8 kcal/mol

C(C1=[N:4]NS1)#[N:3].CCC[C:2](O)=[CH2:1] → CCC[C:2]1(O)[CH2:1][N:4]2NSC2=C=[N:3]1 ([4+2] cycloaddition): formed C1–N4, C2–N3; activation energy 60.9 ± 0.8 kcal/mol, ΔE 37.3 ± 0.9 kcal/mol

C/[CH:3]=[C:4]1\NS1.NOC(C=[CH2:1])=[CH2:2] → C[C@@H:3]1[CH2:2]C(ON)=C[CH2:1][C@:4]12NS2 ([4+2] cycloaddition): formed C1–C4, C2–C3; activation energy 26.4 ± 0.8 kcal/mol, ΔE -55.4 ± 0.8 kcal/mol

B/[C:3](C)=C(\C)[SH:4].C1=NN2O[CH:1]=[C:2]2C1 → B[C@:3](C)(C(C)=[S:4])[C@H:1]1ON2N=CC[C@@H:2]21 (addition): broken S4–H5; formed C1–C3, C2–H5; activation energy 13.4 ± 0.9 kcal/mol, ΔE -38.2 ± 0.9 kcal/mol

B/[C:3](C)=C(\C)[SH:4].C1=NN2O[CH:1]=[C:2]2C1 → B[C@:3](C)(C(C)=[S:4])[C@:2]12CC=NN1O[CH2:1]2 (addition): broken S4–H5; formed C1–H5, C2–C3; activation energy 26.4 ± 0.9 kcal/mol, ΔE -36.7 ± 0.9 kcal/mol

CN(C=[C:2](C)C)[C:1](C)=S → C[N+]1=C[C:2](C)(C)[C:1]1(C)[S-] (ring closure (ring of 4)): formed C1–C2; activation energy 48.6 ± 0.6 kcal/mol, ΔE 33.9 ± 0.6 kcal/mol

CC(=S)[N:1](C=[C:3](C)C)[CH3:2] → CC(=S)/[N:1]=C/[C:3](C)(C)[CH3:2] ([1,3] shift of a group): broken N1–C2; formed C2–C3; activation energy 93.7 ± 2.1 kcal/mol, ΔE -1.5 ± 0.6 kcal/mol

C[C@@H](O)[C@H:1](C#C[OH:3])[Cl:2] → CC(O)[CH:1]=C=C=[O:3].[ClH:2] (loss of hydrogen chloride): broken C1–Cl2, O3–H4; formed Cl2–H4; activation energy 40.4 ± 0.6 kcal/mol, ΔE 0.1 ± 0.6 kcal/mol

C[C@@H:1]([OH:2])[C@@H:3](Cl)C#[C:4]O → C[CH:1]=[O:2].O[CH:4]=C=[CH:3]Cl (loss of acetaldehyde): broken C1–C3, O2–H5; formed C4–H5; activation energy 45.3 ± 0.6 kcal/mol, ΔE 9.4 ± 0.6 kcal/mol

C[C@@H](O)[C@H:1](C#[C:3]O)[Cl:2] → CC(O)[CH:1]=C=[C:3](O)[Cl:2] ([1,3] shift of a group): broken C1–Cl2; formed Cl2–C3; activation energy 50.0 ± 0.6 kcal/mol, ΔE -4.8 ± 0.6 kcal/mol

C[C@@H](O)[C@@H](Cl)[C:1]#C[OH:2] → C[C@@H](O)[C@@H](Cl)[CH:1]=C=[O:2] (rearrangement): broken O2–H3; formed C1–H3; activation energy 63.4 ± 0.6 kcal/mol, ΔE -32.5 ± 0.6 kcal/mol

C[C@H]([C@@H]([Cl:2])[C:3]#[C:4]O)[OH:1] → C[C@@H]1[C@H]2[Cl+:2][C-:3]2[C@@H:4](O)[O:1]1 (rearrangement): broken O1–H5; formed O1–C4, Cl2–C3, C4–H5; activation energy 70.3 ± 0.6 kcal/mol, ΔE 38.3 ± 0.6 kcal/mol

C#C/[C:1](C)=C(/P)SN[OH:2] → C#C[CH:1](C)/C(P)=[S+]\N[O-:2] ([1,5] hydrogen shift): broken O2–H3; formed C1–H3; activation energy 32.8 ± 0.6 kcal/mol, ΔE 26.6 ± 0.6 kcal/mol

C/C(C#[CH:1])=C(\P)S[NH:2]O → CC(=C=[CH2:1])/C(P)=[S+]\[N-:2]O ([1,6] hydrogen shift): broken N2–H3; formed C1–H3; activation energy 38.1 ± 0.6 kcal/mol, ΔE 15.0 ± 0.6 kcal/mol

C#C/[C:1](C)=C(/P)[S:2][NH:3]O → C#C[C:1](C)(C(P)=[S:2])[NH:3]O ([1,3] shift of a group): broken S2–N3; formed C1–N3; activation energy 47.0 ± 2.1 kcal/mol, ΔE -2.4 ± 0.6 kcal/mol

C#C/[C:1](C)=[C:2](/P)SN[OH:3] → C#C[C@:1]1(C)[C@H:2](P)SN[O:3]1 (rearrangement): broken O3–H4; formed C1–O3, C2–H4; activation energy 58.1 ± 0.7 kcal/mol, ΔE -6.2 ± 0.7 kcal/mol

C#C/C(C)=C(/P)[S:1][NH:2][OH:3] → C#C/C(C)=C(/P)[SH:1].[NH:2]=[O:3] (fragmentation): broken S1–N2, O3–H4; formed S1–H4; activation energy 60.7 ± 0.6 kcal/mol, ΔE 20.8 ± 0.6 kcal/mol

C/C(C#[CH:1])=C(/SNO)[PH2:2] → CC(=C=[CH2:1])C(SNO)=[PH:2] ([1,5] hydrogen shift): broken P2–H3; formed C1–H3; activation energy 61.2 ± 0.6 kcal/mol, ΔE -4.6 ± 0.6 kcal/mol

CN(C)C1=[CH:1]C1.C[C:2](C)([Br:3])[CH2:4]Br → C[C:2](C)=[CH:4]Br.C[N+](C)=C1C[CH2:1]1.[Br-:3] (loss of bromide): broken C2–Br3, C4–H5; formed C1–H5; activation energy 38.6 ± 0.9 kcal/mol, ΔE 22.9 ± 0.8 kcal/mol

CN(C)[C:1]1=[CH:2]C1.C[C:3](C)(CBr)[Br:4] → CN(C)[C@:1]1([Br:4])C[C@H:2]1[C:3](C)(C)CBr (two become one): broken C3–Br4; formed C1–Br4, C2–C3; activation energy 52.3 ± 2.2 kcal/mol, ΔE -45.3 ± 0.8 kcal/mol

O=NC#[C:1]O.OC[N:2]1[NH:3][O:4]1 → OC[N:2]=[O:4].[O-][N+]#C[C:1](O)=[NH:3] (exchange): broken N2–N3, N3–O4; formed C1–N3; activation energy 11.6 ± 0.7 kcal/mol, ΔE -100.1 ± 0.7 kcal/mol

N1ON1[CH2:4][OH:3].O=[N:1]C#[C:2]O → N1ON1[CH:4]=[O:3].[O-][NH+:1]=C=[CH:2]O (exchange): broken O3–H5, C4–H6; formed N1–H5, C2–H6; activation energy 38.4 ± 0.8 kcal/mol, ΔE -16.3 ± 0.7 kcal/mol